Calculated barriers (gas phase, no zero-point energy; relative to separate molecules; closed-shell steps only; machine-learned potential)

product, barrier (kcal/mol)

Start: C#CCC.OO
C=C(CC)OO	46.3 ± 0.2  (addition)
CC/C=C/OO	50.8 ± 0.3  (addition)

Start: CC1=C(N)P1.O=C1OC1(Cl)Cl
CC1=C(N)[PH]1(Cl)C(=O)C(=O)Cl	7.2 ± 0.8
CC1=PC1=N.O=CC(O)(Cl)Cl	7.8 ± 0.8
CC1=C(N)P1Cl.O=CC(=O)Cl	10.6 ± 0.8

Start: C#CS(C)=O.c1ccoc1
C[S+](O)/[C-]=C\c1ccco1	27.7 ± 0.7  (addition)
C[S+]1[C-]=CC2OC=CC2O1	27.8 ± 0.7  ([4+2] cycloaddition)
C[S+]1[C-]=CC2C=COC2O1	33.2 ± 0.7  ([4+2] cycloaddition)
C[S+](O)/[C-]=C\c1ccoc1	35.0 ± 0.7  (addition)
CS(=O)C#CC1C=CCO1	45.4 ± 0.7  (addition)

Start: BO.C#CC(=O)OC
COC(=O)/C=C/BO	16.8 ± 0.6  (addition)
C#CC(OC)OBO	19.0 ± 0.6  (addition)
C=C=C(OC)OBO	19.3 ± 0.6  (addition)